Computed reactions and their energies (electronic energies, gas phase; products apart; ±3 kJ/mol)

reactant: C/C=C/C(S)(CF)C(=O)O
product: CC/C=C(/S)CF.O=C=O
reaction energy: -30 kJ/mol

reactant: C/C=C/C(S)(CF)C(=O)O
product: CC/C=C(\S)CF.O=C=O
reaction energy: -39 kJ/mol

reactant: C/C=C/C(S)(CF)C(=O)O
product: C/C=C/C1(CF)SC1=O.O
reaction energy: 125 kJ/mol

reactant: C/C=C/C(S)(CF)C(=O)O
product: CC[C@@H]1S[C@@]1(CF)C(=O)O
reaction energy: -15 kJ/mol

reactant: C/C=C/C(S)(CF)C(=O)O
product: CC[C@@H]1S[C@]1(CF)C(=O)O
reaction energy: -17 kJ/mol

reactant: C/C=C/C(S)(CF)C(=O)O
product: C/C=C/C(=S)CF.O[C]O
reaction energy: 262 kJ/mol

reactant: C/C=C/C(S)(CF)C(=O)O
product: C[C@@H]1C[C@](S)(CF)C(=O)O1
reaction energy: -51 kJ/mol

reactant: C/C=C/C(S)(CF)C(=O)O
product: C[C@@H]1C[C@@](S)(CF)C(=O)O1
reaction energy: -44 kJ/mol

reactant: CC(N)C(F)[BH2-][SH+]/C=N\C=C/Cl
product: C=N/C=C\Cl.C[C@@H](N)[C@@H](F)BS
reaction energy: -74 kJ/mol

reactant: C=C=C(N)C/C(C)=C/S
product: C=C1[C@@H](S)[C@]2(C)C[C@]12N
reaction energy: 0 kJ/mol

reactant: C=C=C(N)C/C(C)=C/S
product: C=C[C@@]1(N)C[C@]1(C)C=S
reaction energy: -20 kJ/mol

reactant: C=C=C(N)C/C(C)=C/S
product: C=C(C)C(S)CC#CN
reaction energy: 26 kJ/mol

reactant: C=C=C(N)C/C(C)=C/S
product: C#C[C@@]1(N)C[C@@]1(C)CS
reaction energy: 44 kJ/mol

reactant: C=C=C(N)C/C(C)=C/S
product: C=C1C(=N)CC1(C)CS
reaction energy: -51 kJ/mol

reactant: C=C=C(N)C/C(C)=C/S
product: C=C(C)CS.C=C=C=N
reaction energy: 137 kJ/mol

reactant: C=C=C(N)C/C(C)=C/S
product: C=C1CC(N)=CCC1S
reaction energy: -133 kJ/mol

reactant: C=N/C(P)=C(C)\C(F)=C\C
product: CC1=C(F)C(C)CN=C1P
reaction energy: -104 kJ/mol

reactant: C=N/C(P)=C(C)\C(F)=C\C
product: CC=C=C(C)/C(P)=N\CF
reaction energy: 46 kJ/mol

reactant: C=N/C(P)=C(C)\C(F)=C\C
product: C=NC(=P)C(C)=C=CC.F
reaction energy: 79 kJ/mol